Computed reactions, easiest found (electronic energies, gas phase; relative to the pair in contact; products in contact; ±0.02 eV)

reaction, barrier, reaction energy (eV)
CC#[O+].CC(C)CF -> CCC(C)/[O+]=C(/C)F | 0.61 | -0.61
CC#[O+].CC(C)CF -> CC(=O)F.C[C+](C)C | 0.93 | -0.54
CC#[O+].CC(C)CF -> C/C=[O+]/C(C)(C)CF | 1.17 | -0.27